Lowest calculated barriers found (gas phase, no zero-point energy; products apart; closed-shell steps only; from a machine-learned potential)

Reactions of C#C/C(C)=C1/S2=NC12C=S

| product | barrier (kcal/mol) | reaction energy (kcal/mol) |
|---|---|---|
| C=C=C(C)C1=S2[N-]C12C#[S+] | 50 ± 1 | +24 ± 1 |
| CC1=C2SN=C=CS/C=C1\2 | 61 ± 1 | +13 ± 1 |
| C#CC#CSC.N#CC=S | 96 ± 1 | +21 ± 1 |

Reactions of CO[C@@]12CO[C@]1(Br)CO2

| product | barrier (kcal/mol) | reaction energy (kcal/mol) |
|---|---|---|
| C=O.COC1=C(Br)OC1 | 60 ± 1 | +25 ± 1 |
| COCC1(Br)OCC1=O | 67 ± 1 | -18 ± 1 |
| C=O.COC1=C(Br)CO1 | 69 ± 2 | +18 ± 1 |